Computed reactions and their energies (gas phase, no zero-point energy; products apart; ±0.6 kcal/mol)

Reactant: CC(C)[C@@H](N)O[C@H](F)S
Product: CC(C)C(N)OC=S.F
Reaction energy: 1 kcal/mol

Reactant: CC(C)[C@@H](N)O[C@H](F)S
Product: CC(C)C(N)O.FC=S
Reaction energy: 17 kcal/mol

Reactant: CC(C)[C@@H](N)O[C@H](F)S
Product: CC(C)=COC(F)S.N
Reaction energy: 20 kcal/mol